Calculated relative energies of isomers, kcal/mol (electronic energies, gas phase; best shapes found; from a machine-learned potential, ±0.8 kcal/mol)

isomer,energy
C=C[C@H]1O[C@@H](CBr)CC1(C)C,0
CC(C)(C)/C=C/CC(Br)C=O,1
CC(C)(C)/C=C\CC(Br)C=O,5
CC(C)(C)[C@H]1O[C@H]2C[C@@H]1[C@H]2Br,13
C=CC(O/C=C\Br)C(C)(C)C,20

---

isomer,energy
CC1C=CC(O/C=C/CN)=C1,0
C=CC=C=C(C)C(C=O)CN,12
CC#C/C=C/CC(C=O)CN,13
C=CC(C#CC)O/C=C/CN,35

---

isomer,energy
CCC[C@H]1C[C@H](N(C)C)[C]N1,0
CCCC(C)NC#CN(C)C,6
CCC/C=[NH+]/[C-]=C(\C)N(C)C,28

---

isomer,energy
C[C@H]1N[C@@H](CN)CO1,0
C/C=N/C(CN)CO,7
COC(C)/N=C/CN,15

---

isomer,energy
CCN=C1OCO1,0
C=CC1(N)OCO1,6
CC1NC12OCO2,24
C[C@H](N)[C@@]12O[C@H]1O2,46

---

isomer,energy
C=C1CN[C@H](OC)[C@H]1S,0
C=C1S[C@@H]1[C@H](NC)OC,21
C#C[C@H](S)[C@H](NC)OC,31
COC1C2[SH+][C-]2CN1C,60